[1,2] shift of a group: 12 computed examples (gas phase, no zero-point energy; closed-shell steps only)

(barrier, reaction energy; eV)
C=C1COC2CC=C1O2 → C=C1CO[C@@H]2C[C@H]1[C]O2: 1.54 ± 0.02, +0.39 ± 0.02
O=N[C@@H]1OC[C@H]1F → [O-][N+]1=COCC1F: 1.75 ± 0.02, -0.91 ± 0.02
O=C=C(F)S → [O-]C(F)=C=[SH+]: 1.56 ± 0.02, +0.62 ± 0.02
FC1=C(N=S)CC1 → FC1(C#[N+][S-])CC1: 1.82 ± 0.09, -0.24 ± 0.09
CP(CN)C(F)CCl → CP(F)(=CCCl)CN: 2.55 ± 0.03, -0.62 ± 0.02
CC1SNN1C → CC1N(C)S1=N: 1.47 ± 0.09, +0.11 ± 0.02
CC(S)(Cl)C(C)(C)CCl → C[C-]([SH+]Cl)C(C)(C)CCl: 1.66 ± 0.03, +1.23 ± 0.03
CB1CC(C)C1=O → CC1C[B-]1(C)C#[O+]: 0.08 ± 0.02, -0.58 ± 0.02
FC1=C2NC2C(CCl)=C1 → FC1=CC2(CCl)C=[NH+][C-]12: 1.82 ± 0.03, +0.73 ± 0.03
F[C@@H]1O[C@H]2S[C@@H]12 → FC1O[S+]2[CH-]C12: 2.16 ± 0.02, +1.48 ± 0.02
Cc1cn(C)[nH]c1=O → CC1=C([O-])[NH+]=NC1C: 2.35 ± 0.02, +1.24 ± 0.02
C=NC1(C)B(C(C)=O)N1C → C=N[B-]1(C(C)=O)C(C)=[N+]1C: 2.15 ± 0.03, -0.55 ± 0.03